Computed reactant, transition state and product (electronic energies, gas phase; ±0.6 kcal/mol)

C[C@H](N)[C@H](N)C(C)(C)N → CC(N)[C-](N)C(C)(C)[NH3+] ([1,3] hydrogen shift)

Reactant (Å):
C 1.930 1.398 -1.305
C 0.749 1.118 -0.375
N 1.011 1.576 0.989
C 0.362 -0.370 -0.423
N 0.008 -0.756 -1.799
C -0.780 -0.835 0.518
C -0.394 -0.810 1.994
C -2.034 0.014 0.299
N -0.989 -2.250 0.190
H 1.698 1.207 -2.351
H 2.786 0.781 -1.023
H 2.227 2.444 -1.220
H -0.113 1.689 -0.735
H 1.733 1.003 1.412
H 1.382 2.518 0.960
H 1.238 -0.966 -0.145
H -0.482 0.000 -2.262
H 0.839 -0.938 -2.342
H 0.559 -1.321 2.141
H -0.329 0.199 2.382
H -1.147 -1.358 2.563
H -2.349 -0.019 -0.745
H -2.852 -0.376 0.906
H -1.865 1.053 0.588
H -1.779 -2.606 0.713
H -1.191 -2.335 -0.798

Transition state (Å), 67 kcal/mol above it:
C 1.981 1.455 -1.264
C 0.900 1.146 -0.229
N 1.386 1.379 1.138
C 0.391 -0.278 -0.375
N 0.009 -0.585 -1.775
C -0.844 -0.665 0.465
C -0.679 -0.508 1.964
C -2.198 -0.139 0.011
N -0.708 -2.153 0.203
H 1.600 1.443 -2.285
H 2.783 0.718 -1.185
H 2.400 2.446 -1.080
H 0.076 1.867 -0.389
H 2.080 0.666 1.338
H 1.865 2.271 1.178
H 0.417 -1.911 0.067
H -0.452 0.202 -2.233
H 0.836 -0.779 -2.321
H 0.279 -0.915 2.289
H -0.694 0.541 2.242
H -1.489 -1.030 2.483
H -2.374 -0.358 -1.041
H -3.019 -0.555 0.598
H -2.213 0.943 0.145
H -1.068 -2.773 0.919
H -1.050 -2.372 -0.728

Product (Å), at 62 kcal/mol:
C 1.834 1.561 -1.403
C 0.752 1.195 -0.387
N 1.099 1.662 0.963
C 0.491 -0.293 -0.379
N 0.037 -0.725 -1.734
C -0.643 -0.720 0.560
C -0.321 -0.716 2.043
C -2.011 -0.076 0.312
N -0.784 -2.174 0.146
H 1.530 1.338 -2.427
H 2.742 0.997 -1.183
H 2.056 2.629 -1.350
H -0.159 1.763 -0.677
H 1.886 1.102 1.277
H 1.423 2.620 0.917
H 0.056 -2.661 0.453
H -0.509 -0.011 -2.227
H 0.831 -0.931 -2.319
H 0.642 -1.198 2.212
H -0.252 0.307 2.398
H -1.097 -1.241 2.609
H -2.306 -0.151 -0.734
H -2.800 -0.518 0.927
H -1.941 0.978 0.574
H -1.631 -2.627 0.469
H -0.707 -2.048 -0.907

Bond lengths, start to saddle to product (Å; atoms in order): C4–H16 1.09, 1.69, 2.55; N9–H16 2.59, 1.16, 1.02


BC(=O)C(F)=C(C)C → CC(C)=C([BH2-]F)C#[O+]

Reactant (Å):
B 0.764 -1.987 2.244
C 0.731 -1.195 0.896
O 1.609 -1.649 0.164
C -0.186 -0.097 0.565
F -1.007 0.135 1.628
C -0.317 0.642 -0.543
C 0.551 0.434 -1.744
C -1.347 1.722 -0.643
H 0.165 -3.008 2.320
H 1.506 -1.632 3.097
H -0.080 0.264 -2.619
H 1.125 1.342 -1.939
H 1.235 -0.397 -1.625
H -0.863 2.670 -0.884
H -1.919 1.837 0.271
H -2.031 1.497 -1.463

Transition state (Å), 33 kcal/mol above it:
B 0.178 -1.439 2.108
C 1.180 -1.369 0.790
O 2.121 -2.028 0.420
C 0.560 -0.238 0.118
F -0.621 -0.215 1.892
C -0.120 0.593 -0.611
C 0.583 0.779 -1.950
C -1.395 1.318 -0.353
H -0.493 -2.432 1.998
H 0.870 -1.363 3.087
H -0.119 0.507 -2.738
H 0.851 1.828 -2.053
H 1.478 0.168 -2.045
H -1.302 2.342 -0.711
H -1.648 1.294 0.698
H -2.187 0.833 -0.926

Product (Å), at -27 kcal/mol:
B -0.076 -0.671 2.052
C 1.765 -0.925 0.341
O 2.802 -1.393 0.408
C 0.511 -0.429 0.452
F -0.259 0.620 2.568
C -0.100 0.234 -0.567
C 0.516 0.449 -1.909
C -1.457 0.810 -0.361
H -1.114 -1.274 1.869
H 0.759 -1.322 2.644
H -0.142 0.054 -2.685
H 0.619 1.519 -2.097
H 1.494 -0.019 -2.004
H -1.395 1.898 -0.445
H -1.860 0.555 0.611
H -2.123 0.469 -1.154

Bond lengths, start to saddle to product (Å; atoms in order): B1–C2 1.56, 1.66, 2.53; C4–F5 1.36, 2.13, 2.49; B1–C4 2.70, 2.36, 1.72; B1–F5 2.83, 1.48, 1.40


CCC(C)C(=O)C(C)(N)N → C=C(N)C(=O)C(C)CC.N (loss of ammonia)

Reactant (Å):
C 1.586 -0.669 -2.568
C 0.107 -0.479 -2.251
C -0.198 0.253 -0.940
C 0.603 1.552 -0.798
C -0.002 -0.646 0.267
O 0.591 -1.702 0.189
C -0.540 -0.224 1.664
C -1.764 0.674 1.602
N -0.879 -1.392 2.468
N 0.565 0.520 2.254
H 2.093 -1.201 -1.766
H 2.087 0.286 -2.722
H 1.700 -1.248 -3.482
H -0.359 0.090 -3.057
H -0.383 -1.454 -2.227
H -1.259 0.518 -0.949
H 1.666 1.342 -0.695
H 0.460 2.163 -1.689
H 0.303 2.122 0.077
H -2.600 0.163 1.124
H -2.059 0.925 2.621
H -1.559 1.594 1.063
H -1.762 -1.784 2.160
H -0.181 -2.108 2.305
H 1.373 -0.089 2.329
H 0.305 0.766 3.203

Transition state (Å), 68 kcal/mol above it:
C 1.534 -0.880 -2.344
C 0.065 -0.477 -2.338
C -0.363 0.294 -1.088
C 0.387 1.615 -0.939
C -0.377 -0.631 0.126
O -0.554 -1.830 -0.024
C -0.401 -0.049 1.534
C -1.679 0.710 1.853
N -0.631 -1.221 2.511
N 0.754 0.710 1.878
H 1.771 -1.499 -1.480
H 2.191 -0.010 -2.331
H 1.770 -1.456 -3.238
H -0.144 0.156 -3.203
H -0.553 -1.367 -2.432
H -1.424 0.541 -1.206
H 1.441 1.464 -0.720
H 0.307 2.165 -1.877
H -0.027 2.225 -0.142
H -2.523 0.300 1.287
H -1.432 -0.481 2.947
H -1.600 1.781 1.670
H -0.987 -2.031 2.003
H 0.185 -1.478 3.055
H 1.599 0.166 1.968
H 0.581 1.252 2.714

Product (Å), at 7 kcal/mol:
C 1.479 -1.253 -2.226
C 0.053 -0.718 -2.208
C -0.211 0.492 -1.304
C 0.840 1.597 -1.450
C -0.299 0.114 0.159
O 0.256 -0.879 0.598
C -1.043 1.000 1.113
C -1.984 1.866 0.689
N 0.212 -2.001 3.441
N -0.672 0.837 2.429
H 1.755 -1.663 -1.258
H 2.196 -0.475 -2.486
H 1.572 -2.041 -2.972
H -0.231 -0.425 -3.222
H -0.625 -1.521 -1.915
H -1.171 0.915 -1.600
H 1.807 1.267 -1.076
H 0.955 1.869 -2.499
H 0.546 2.487 -0.894
H -2.225 1.990 -0.352
H 0.638 -2.511 4.202
H -2.548 2.457 1.398
H -0.632 -2.495 3.190
H 0.823 -2.064 2.633
H -0.273 -0.060 2.678
H -1.328 1.179 3.111

Changing bonds at start, saddle and product (Å; atoms numbered as listed): C7–N9 1.46, 1.54, 4.00; C8–H21 1.09, 1.64, 6.20; N9–H21 2.60, 1.17, 1.01